Isomers by computed energy, kcal/mol (electronic energies, gas phase; best shapes found)

NN1CC(=O)C(=O)C1=S < NN1CC(=O)C23O[S+]2[C-]13 < NN1C=C(O)C23O[S+]2[C-]13 < C=C([O-])C1=C(N=[NH2+])SO1
0.0, 53.7 ± 0.6, 62.1 ± 0.7, 76.6 ± 2.1

---

COCOP(C)CC(C)=N < C=C(N)CP(C)OCOC < C=C([NH3+])[CH-]P(C)OCOC < [CH-]=C([NH3+])CP(C)OCOC
0.0, 2.5 ± 0.7, 43.1 ± 0.7, 70.6 ± 0.7

---

C[C@H]1N[C@@H]2CCSCN2[C@@H]1C < C[C@H]1N[C@H]2CCSCN2[C@@H]1C < C[C@@H](N)[C@@H](C)N1C=CCSC1
0.0, 2.2 ± 0.8, 12.2 ± 0.8

---

OB(O)c1cnc[nH]1 < OB(O)C1C=NC=N1 ≈ OB(O)C1=NCN=C1 < OB(O)C1C#[N+][CH-]N1
0.0, 19.4 ± 0.6, 19.4 ± 0.6, 76.7 ± 0.6

---

CC1=NCC(Br)CC1=O < C=C1NCC(Br)CC1=O < C=C1NCC(Br)C=C1O < C=C(Br)CNC(=C)C=O < C=C(Br)CNC(C)=C=O < C=C1[NH2+]C[C-](Br)CC1=O
0.0, 6.2 ± 0.6, 12.5 ± 0.6, 25.8 ± 0.6, 41.1 ± 0.6, 78.1 ± 0.6

---

C=C=C(Br)CC < CC1C/C1=C\Br < CCCC#CBr
0.0, 5.0 ± 0.4, 7.1 ± 0.4

---

C=C(CC)C(C)[SiH2]CC < CC[SiH2][C@H]1C[C@@]1(C)CC < CC/[SiH]=C\C(C)(C)CC
0.0, 3.9 ± 0.6, 19.7 ± 0.6

---

C/C(=C\Br)N=C=O < C=C1C(=O)NC1Br < C=C1C(O)=NC1Br < CC(=C=O)/N=C/Br < C[C@]12C(=O)N1[C@H]2Br
0.0, 12.2 ± 0.5, 27.2 ± 0.5, 29.8 ± 0.5, 45.3 ± 0.5

---

C[C@@H](C(=O)F)[C@@](C)(C#N)ON < CC(=O)[C@H](F)[C@@](C)(C#N)ON < C=C([C@H](O)F)[C@@](C)(C#N)ON < C[C@](C#N)(ON)[C@@]1(C)O[C@@H]1F < C[C@@]1([C@@]2(C)O[C@@H]2F)ONC1=N
0.0, 15.6 ± 0.8, 22.3 ± 0.8, 33.2 ± 0.8, 42.4 ± 0.8

---

Cl[C@H]1[C@H]2C[C@@H]1OCO2 < OCOC1CC=C1Cl < OCO[C@H]1C=C[C@@H]1Cl < C=COCO/C=C/Cl
0.0, 4.9 ± 0.6, 6.5 ± 0.6, 12.5 ± 0.6